Computed reactions, easiest found (electronic energies, gas phase; products apart; from a machine-learned potential, ±3 kJ/mol)

Reactions of C[Si](C)(C)CN(C=O)CO

| product | reaction energy (kJ/mol) | barrier (kJ/mol) |
|---|---|---|
| C=O.C[Si](C)(C)C/N=C/O | 141 | 127 |
| C=O.C[Si](C)(C)CNC=O | 84 | 238 |
| C=NC[Si](C)(C)C.O=CO | 78 | 269 |
| C[Si](C)(C)CN1COC1O | 116 | 282 |
| C[Si]1(C)CC(O)N(CO)C1 | 49 | 324 |
| C[Si](C)(C)C.O=C=NCO | 34 | 364 |